Loss of methanol: 6 computed examples (electronic energies, gas phase; products apart; closed-shell steps only; machine-learned potential, ±0.7 kcal/mol)

(barrier, reaction energy; kcal/mol)
CC#CC(O)(CC(=O)O)OC → C=C=C=C(O)CC(=O)O.CO: 69, +32
COC(O)Cc1ccc(N)cc1 → CO.Nc1ccc(CC=O)cc1: 47, +16
COC(O)CCC#N → CO.N#CC/C=C/O: 73, +25
C#CCC(O)(CCC#N)OC → C#CCC(=O)CCC#N.CO: 48, +14
COC(O)Cc1ccc(Cl)cc1 → CO.O=CCc1ccc(Cl)cc1: 46, +16
COC(C)(O)C(C)C → CC(=O)C(C)C.CO: 44, +10